Computed reactions, easiest found (gas phase, no zero-point energy; relative to separate molecules; products apart, ions in contact; closed-shell steps only; machine-learned potential)

Brc1ccc[nH]1.C=CO
* O[C@@H]1C[C@H]2C=C[C@]1(Br)N2, activation energy 27.4 ± 0.6 kcal/mol, energy change -7.3 ± 0.6 kcal/mol  ([4+2] cycloaddition)
* O=CC[C@@H]1C=CN[C@H]1Br, activation energy 36.5 ± 0.6 kcal/mol, energy change -14.7 ± 0.6 kcal/mol  (addition)
* O=CCC1CC=C(Br)N1, activation energy 36.6 ± 0.6 kcal/mol, energy change -11.6 ± 0.7 kcal/mol  (addition)
* O=CCC1C=C(Br)NC1, activation energy 36.9 ± 0.6 kcal/mol, energy change -9.4 ± 0.6 kcal/mol  (addition)
* O=CCC1(Br)CC=CN1, activation energy 37.1 ± 0.6 kcal/mol, energy change -16.9 ± 0.6 kcal/mol  (addition)
* C[C@@H](O)[C@@H]1C=CN=C1Br, activation energy 37.8 ± 0.7 kcal/mol, energy change -10.6 ± 0.6 kcal/mol  (addition)
* C[C@@H](O)[C@H]1C=NC(Br)=C1, activation energy 40.6 ± 0.7 kcal/mol, energy change -7.4 ± 0.6 kcal/mol  (addition)
* C[C@@H](O)[C@H]1C=CC(Br)=N1, activation energy 41.3 ± 0.7 kcal/mol, energy change -15.9 ± 0.6 kcal/mol  (addition)
* C[C@@H](O)[C@@H]1C=NC(Br)=C1, activation energy 42.8 ± 0.7 kcal/mol, energy change -7.9 ± 0.6 kcal/mol  (addition)
* C=COC1(Br)CC=CN1, activation energy 47.6 ± 0.6 kcal/mol, energy change +2.3 ± 0.6 kcal/mol  (addition)
CCCSC(=O)CS
* CCCSC1(O)CS1, activation energy 36.0 ± 0.6 kcal/mol, energy change +18.9 ± 0.6 kcal/mol
* C=CC.OC(=S)CS, activation energy 56.8 ± 0.6 kcal/mol, energy change +28.1 ± 0.6 kcal/mol  (loss of propene)
* CCCS/C(O)=C\S, activation energy 66.6 ± 0.6 kcal/mol, energy change +19.4 ± 0.6 kcal/mol  ([1,3] hydrogen shift)
* C=CC.O=C(S)CS, activation energy 74.2 ± 0.6 kcal/mol, energy change +26.4 ± 0.6 kcal/mol  (loss of propene)
* O=C(CS)CCCS, activation energy 80.5 ± 0.6 kcal/mol, energy change +6.8 ± 0.6 kcal/mol
* C=S.CCCSC=O, activation energy 108.6 ± 0.6 kcal/mol, energy change +31.6 ± 0.6 kcal/mol
C/C(C(=O)Cl)=C1\CS1
* C=C1SOC(Cl)=C1C, activation energy 36.4 ± 2.1 kcal/mol, energy change +11.3 ± 0.6 kcal/mol  ([1,5] shift of a group)
* CC(=C=O)C1(Cl)CS1, activation energy 47.2 ± 0.6 kcal/mol, energy change +10.4 ± 0.6 kcal/mol  ([1,3] shift of a group)
* C[C@@]1(C(=O)Cl)[C@@H]2S[C@@H]21, activation energy 86.6 ± 0.6 kcal/mol, energy change +22.7 ± 0.6 kcal/mol
COP(=O)(OC)OCC(F)(F)F
* COP1(O)(OC)OC1C(F)(F)F, activation energy 59.9 ± 0.8 kcal/mol, energy change +45.6 ± 0.8 kcal/mol
* COP1(O)(OCC(F)(F)F)CO1, activation energy 70.2 ± 0.8 kcal/mol, energy change +46.1 ± 0.8 kcal/mol
* COP(=O)(OC)OC=C(F)F.F, activation energy 80.1 ± 0.8 kcal/mol, energy change +34.7 ± 0.8 kcal/mol  (loss of hydrogen fluoride)
* COP1(F)(OC)OCC(F)(F)O1, activation energy 93.0 ± 0.8 kcal/mol, energy change +6.4 ± 0.8 kcal/mol
* C=O.CO[PH](=O)OCC(F)(F)F, activation energy 100.6 ± 0.8 kcal/mol, energy change +45.5 ± 0.8 kcal/mol  (loss of formaldehyde)
* CO[PH](=O)OC.O=CC(F)(F)F, activation energy 101.7 ± 0.9 kcal/mol, energy change +47.9 ± 0.8 kcal/mol
C#CCCC(=O)SCCl
* C#CCCC(=S)OCCl, activation energy 62.5 ± 0.6 kcal/mol, energy change +12.7 ± 0.6 kcal/mol  ([1,3] shift of a group)
* C#CCC=C=O.SCCl, activation energy 70.2 ± 0.6 kcal/mol, energy change +36.6 ± 0.6 kcal/mol
* ClCSC1CC=C=CO1, activation energy 85.4 ± 0.6 kcal/mol, energy change +38.2 ± 0.6 kcal/mol
* OC1(SCCl)C=C=CC1, activation energy 87.3 ± 0.6 kcal/mol, energy change +51.2 ± 0.6 kcal/mol
* ClCSC1=CCC=CO1, activation energy 94.7 ± 0.7 kcal/mol, energy change -9.7 ± 0.7 kcal/mol
NCCC(=O)SCc1ccc(C(F)(F)F)cc1
* C=C1C=CC(C(F)(F)F)=CC1OC(=S)CCN, activation energy 63.5 ± 1.2 kcal/mol, energy change +42.6 ± 1.2 kcal/mol  ([3,3] sigmatropic shift)
COC(=C=CO)C(C)C
* CC(C)C#CC=O.CO, activation energy 46.7 ± 0.4 kcal/mol, energy change +13.8 ± 0.4 kcal/mol  (loss of methanol)
* C=O.CC(C)C#CCO, activation energy 52.6 ± 0.4 kcal/mol, energy change +18.1 ± 0.4 kcal/mol  (loss of formaldehyde)
* CO/C(=C/C=O)C(C)C, activation energy 53.0 ± 0.4 kcal/mol, energy change -25.6 ± 0.4 kcal/mol  ([1,3] hydrogen shift)
* C=CC.COC#CCO, activation energy 76.0 ± 0.4 kcal/mol, energy change +42.2 ± 0.4 kcal/mol  (loss of propene)
* CCC.COC#CC=O, activation energy 90.5 ± 0.4 kcal/mol, energy change +28.5 ± 0.4 kcal/mol
C=C(Br)C(=C)C(C)C
* CC(C)C1=C(Br)CC1, activation energy 40.4 ± 0.6 kcal/mol, energy change +3.7 ± 0.6 kcal/mol  (ring closure (ring of 4))
* C=C=C(CBr)C(C)C, activation energy 56.1 ± 2.1 kcal/mol, energy change +10.7 ± 0.6 kcal/mol  ([1,3] shift of a group)
* C=C=C(C)Br.C=CC, activation energy 67.6 ± 0.6 kcal/mol, energy change +37.5 ± 0.6 kcal/mol  (loss of propene)
* C=C(Br)[C@@]1(C)C[C@@H]1C, activation energy 76.2 ± 2.1 kcal/mol, energy change +5.7 ± 0.6 kcal/mol
* C=C(Br)[C@@]1(C)C[C@H]1C, activation energy 82.8 ± 2.1 kcal/mol, energy change +4.8 ± 0.6 kcal/mol
CC(Cl)(Cl)C(N)CS
* C[C@@]1(Cl)[NH2+][C@@H]1CS.[Cl-], activation energy 50.9 ± 0.6 kcal/mol, energy change +47.5 ± 0.6 kcal/mol  (loss of chloride)
* C/C(Cl)=C(/N)CS.Cl, activation energy 57.1 ± 0.6 kcal/mol, energy change +12.2 ± 0.6 kcal/mol  (loss of hydrogen chloride)
* C=C(Cl)C(N)CS.Cl, activation energy 59.5 ± 0.6 kcal/mol, energy change +20.6 ± 0.6 kcal/mol  (loss of hydrogen chloride)
* CC(Cl)(Cl)/C=C/S.N, activation energy 70.4 ± 0.6 kcal/mol, energy change +17.7 ± 0.6 kcal/mol  (loss of ammonia)
* C=S.CC(Cl)(Cl)CN, activation energy 82.0 ± 0.6 kcal/mol, energy change +27.3 ± 0.6 kcal/mol
* CC(Cl)(Cl)C(N)C=S.[H][H], activation energy 82.9 ± 0.6 kcal/mol, energy change +36.0 ± 0.6 kcal/mol  (loss of hydrogen)
* CC(Cl)(Cl)C=N.[CH2-][SH2+], activation energy 85.3 ± 0.6 kcal/mol, energy change +86.9 ± 0.6 kcal/mol
* CC(Cl)Cl.N=CCS, activation energy 100.2 ± 0.6 kcal/mol, energy change +22.2 ± 0.6 kcal/mol
NCC1=C(N)CN1
* C=C(N)C(=N)CN, activation energy 30.4 ± 0.5 kcal/mol, energy change -27.0 ± 0.5 kcal/mol  (ring opening)
* CNC(=C=N)CN, activation energy 92.5 ± 0.5 kcal/mol, energy change -0.8 ± 0.5 kcal/mol
O=C(Cc1cccs1)SCO
* C=O.OC(=S)Cc1cccs1, activation energy 24.4 ± 0.8 kcal/mol, energy change +24.3 ± 0.8 kcal/mol  (loss of formaldehyde)
* OC1(Cc2cccs2)OCS1, activation energy 59.9 ± 0.8 kcal/mol, energy change +17.0 ± 0.8 kcal/mol
* O=CC(SCO)c1cccs1, activation energy 64.8 ± 0.8 kcal/mol, energy change +13.6 ± 0.8 kcal/mol
* O=C(/C=C\C=C/C=S)SCO, activation energy 67.3 ± 0.8 kcal/mol, energy change +31.6 ± 0.8 kcal/mol
* OCSC1=C[C@@H]2SC=C[C@@H]2O1, activation energy 72.9 ± 0.8 kcal/mol, energy change +27.1 ± 0.8 kcal/mol
CC/C=N\C(N)(O)CO
* CC/C=N\C(=O)CO.N, activation energy 37.2 ± 0.6 kcal/mol, energy change +2.2 ± 0.6 kcal/mol  (loss of ammonia)
* CC/C=N\C(=N)CO.O, activation energy 49.0 ± 0.6 kcal/mol, energy change +8.4 ± 0.6 kcal/mol  (loss of water)
* C=O.CCC/N=C(\N)O, activation energy 52.1 ± 0.7 kcal/mol, energy change +5.9 ± 0.6 kcal/mol  (loss of formaldehyde)
* C=O.CCC/N=C(/N)O, activation energy 52.3 ± 0.6 kcal/mol, energy change +8.4 ± 0.6 kcal/mol  (loss of formaldehyde)
* CCC=N.NC(=O)CO, activation energy 55.4 ± 0.6 kcal/mol, energy change -4.3 ± 0.6 kcal/mol